Computed barriers and reaction energies (gas phase, no zero-point energy; relative to the pair in contact; products in contact; closed-shell steps only; machine-learned potential)

C[C:2]([CH2:1]B(O)[OH:5])=[O:3].[Cl-:4] → C[C@@H:2]([C@H:1](B(O)[O-:5])[Cl:4])[OH:3] (two become one): broken C1-H6, O5-H7; formed C1-Cl4, C2-H6, O3-H7; ΔE 1.55 ± 0.02 eV, activation energy 3.90 ± 0.03 eV


C=C[O-:2].N=C[CH3:1] → C=C[OH:2].[NH-]C=[CH2:1] (hydrogen transfer between molecules): broken C1-H3; formed H3-O2; ΔE 0.56 ± 0.02 eV, activation energy 0.61 ± 0.02 eV

N=C[CH3:1].[O-]C=[CH2:2] → O=C[CH3:2].[NH-]C=[CH2:1] (hydrogen transfer between molecules): broken C1-H3; formed H3-C2; ΔE 0.45 ± 0.02 eV, activation energy 1.03 ± 0.02 eV

C=C[O-:4].[CH:1](=[NH:2])[CH3:3] → C=C[OH:4].[C-:1]#[N:2].[CH4:3] (loss of methane): broken C1-C3, C1-H5, N2-H6; formed C3-H5, H6-O4; ΔE -0.59 ± 0.02 eV, activation energy 2.41 ± 0.02 eV


C=C[O-:2].CS(=O)[CH2:1]C=N → C=C[OH:2].CS(=O)/[CH:1]=C/[NH-] (hydrogen transfer between molecules): broken C1-H3; formed H3-O2; ΔE -0.08 ± 0.03 eV, activation energy 0.41 ± 0.03 eV

C=C[O-:2].CS(=O)[CH2:1]C=N → C=C[OH:2].CS(=O)/[CH:1]=C\[NH-] (hydrogen transfer between molecules): broken C1-H3; formed H3-O2; ΔE 0.22 ± 0.03 eV, activation energy 0.48 ± 0.03 eV

C=C[O-:3].C[S:2](=O)[CH2:1]C=N → C=C[O:3][S:2](C)=O.[NH-]C=[CH2:1] (substitution at sulfur): broken C1-S2; formed S2-O3; ΔE 1.17 ± 0.03 eV, activation energy 2.03 ± 0.03 eV

C=C[O-:3].C[S:2](=O)[CH2:1]C=N → C=C[O:3][CH2:1]C=N.C[S:2][O-] (substitution at carbon): broken C1-S2; formed C1-O3; ΔE 0.43 ± 0.03 eV, activation energy 2.36 ± 0.09 eV


C=C[O-:4].C[C:1](=[NH:2])[N+:3](=O)[O-] → C=C[OH:4].C[C:1]#[N:2].O=[N:3][O-] (fragmentation): broken C1-N3, N2-H5; formed H5-O4; ΔE -0.86 ± 0.03 eV, activation energy 0.07 ± 0.03 eV

CC(=N)[N+:1](=O)[O-:2].[O-]C=[CH2:3] → CC(=N)[N:1]=O.O=C[CH2:3][O-:2] (substitution at oxygen): broken N1-O2; formed O2-C3; ΔE -0.21 ± 0.03 eV, activation energy 0.93 ± 0.03 eV

CC([N+](=O)[O-])=[NH:1].[O-]C=[CH2:2] → CC(=[N+]([O-])[O-])[NH:1][CH2:2]C=O (addition): formed N1-C2; ΔE -0.13 ± 0.03 eV, activation energy 1.12 ± 0.03 eV

C=C[O-:3].C[C:1](=N)[N+:2](=O)[O-] → C=C[O:3][C:1](C)=N.O=[N:2][O-] (substitution at carbon): broken C1-N2; formed C1-O3; ΔE -0.58 ± 0.03 eV, activation energy 1.62 ± 0.03 eV


C=C[O-:2].N=C(CF)[CH3:1] → C=C[OH:2].[NH-]C(CF)=[CH2:1] (hydrogen transfer between molecules): broken C1-H3; formed H3-O2; ΔE 0.49 ± 0.02 eV, activation energy 0.59 ± 0.02 eV

N=C(CF)[CH3:1].[O-]C=[CH2:2] → O=C[CH3:2].[NH-]C(CF)=[CH2:1] (hydrogen transfer between molecules): broken C1-H3; formed H3-C2; ΔE 0.38 ± 0.02 eV, activation energy 1.01 ± 0.02 eV

C[C:1](CF)=[NH:2].[O-]C=[CH2:3] → C[C:1](CF)([NH2:2])/[CH:3]=C\[O-] (addition): broken C3-H4; formed C1-C3, N2-H4; ΔE -0.80 ± 0.02 eV, activation energy 1.55 ± 0.02 eV

CC(=[NH:1])[CH2:2]F.[O-][CH:4]=[CH2:3] → C/C([NH:1][CH2:3][CH2:4][O-])=[CH:2]\F (addition): broken C2-H5; formed N1-C3, H5-C4; ΔE 0.44 ± 0.02 eV, activation energy 2.09 ± 0.03 eV


C=C[O-:3].CC(=N)[CH2:1][Cl:2] → C=C[O:3][CH2:1]C(C)=N.[Cl-:2] (substitution at carbon): broken C1-Cl2; formed C1-O3; ΔE -1.03 ± 0.02 eV, activation energy 0.59 ± 0.02 eV

C=C[O-:2].CC(=N)[CH2:1]Cl → C/C([NH-])=[CH:1]\Cl.C=C[OH:2] (hydrogen transfer between molecules): broken C1-H3; formed H3-O2; ΔE 0.62 ± 0.02 eV, activation energy 0.65 ± 0.02 eV

C=C[O-:2].N=C(CCl)[CH3:1] → C=C[OH:2].[NH-]C(CCl)=[CH2:1] (hydrogen transfer between molecules): broken C1-H3; formed H3-O2; ΔE 0.68 ± 0.02 eV, activation energy 0.71 ± 0.02 eV

CC(=N)[CH2:1]Cl.[O-]C=[CH2:2] → C/C([NH-])=[CH:1]/Cl.O=C[CH3:2] (hydrogen transfer between molecules): broken C1-H3; formed H3-C2; ΔE 0.42 ± 0.02 eV, activation energy 1.01 ± 0.02 eV

N=C(CCl)[CH3:1].[O-]C=[CH2:2] → O=C[CH3:2].[NH-]C(CCl)=[CH2:1] (hydrogen transfer between molecules): broken C1-H3; formed H3-C2; ΔE 0.51 ± 0.02 eV, activation energy 1.03 ± 0.02 eV


CC(=O)[O-:4].CC(=O)[O:3][C:1](C)=[NH:2] → CC(=O)[OH:4].CC([O-])=[O:3].C[C:1]#[N:2] (loss of acetic acid): broken C1-O3, N2-H5; formed H5-O4; ΔE -0.47 ± 0.03 eV, activation energy 0.45 ± 0.03 eV

CC(=O)O[C:1](C)=[NH:2].[O-]C([CH3:3])=[O:4] → CC(=O)O[C:1](C)([NH2:2])[O:4]C([O-])=[CH2:3] (addition): broken C3-H5; formed C1-O4, N2-H5; ΔE 0.90 ± 0.03 eV, activation energy 2.00 ± 0.03 eV


CC(=O)[O-:4].C[C:1](=[NH:2])[O:3]C(F)(F)F → CC(=O)[OH:4].C[C:1]#[N:2].FC(F)(F)[O-:3] (loss of acetic acid): broken C1-O3, N2-H5; formed H5-O4; ΔE -0.76 ± 0.04 eV, activation energy 0.37 ± 0.04 eV

CC(=O)[O-:4].N=[C:1]([CH3:2])[O:3]C(F)(F)F → CC(=O)[O:4][CH3:2].FC(F)(F)[O-:3].[NH+]#[C-:1] (fragmentation): broken C1-C2, C1-O3; formed C2-O4; ΔE 0.33 ± 0.04 eV, activation energy 4.52 ± 0.04 eV


CC(=O)[O-:2].N#C[CH2:1]C=N → CC(=O)[OH:2].N#C[CH-:1]C=N (hydrogen transfer between molecules): broken C1-H3; formed H3-O2; ΔE 0.29 ± 0.03 eV, activation energy 0.41 ± 0.03 eV

N#CC[CH:1]=[NH:2].[O-]C([CH3:3])=[O:4] → N#CC[CH:1]([NH2:2])[O:4]C([O-])=[CH2:3] (addition): broken C3-H5; formed C1-O4, N2-H5; ΔE 0.77 ± 0.03 eV, activation energy 1.78 ± 0.03 eV


CC(=O)[O-:4].C[C:1](=[NH:2])[Br:3] → CC(=O)[OH:4].C[C:1]#[N:2].[Br-:3] (loss of bromide): broken C1-Br3, N2-H5; formed H5-O4; ΔE -1.22 ± 0.02 eV, activation energy 0.03 ± 0.02 eV


CC(C(=O)O)=[NH:1].[NH4+:2] → CC(C(=O)O)=[NH2+:1].[NH3:2] (hydrogen transfer between molecules): broken N2-H3; formed N1-H3; ΔE 0.08 ± 0.02 eV, activation energy 0.11 ± 0.02 eV


N#CCCC=[NH:1].[NH4+:2] → N#CCCC=[NH2+:1].[NH3:2] (hydrogen transfer between molecules): broken N2-H3; formed N1-H3; ΔE 0.22 ± 0.02 eV, activation energy 0.24 ± 0.02 eV